Calculated reactions, lowest barriers found (gas phase, electronic energies; products apart, ions in contact; closed-shell steps only)

Reactions of CC(Cc1ccccc1)C(=O)N=[N+]=[N-]
→ CC(Cc1ccccc1)N=C=O.N#N: activation energy 29.7 ± 1.0 kcal/mol   ΔE -54.8 ± 1.0 kcal/mol

Reactions of CC(C)CC(C)OS(=O)(=O)O
→ CC(C)CC(C)[OH+]S(=O)(=O)[O-]: activation energy 38.1 ± 0.8 kcal/mol   ΔE 13.1 ± 0.8 kcal/mol
→ C/C=C\C(C)C.O=S(=O)(O)O: activation energy 40.0 ± 0.8 kcal/mol   ΔE 19.2 ± 0.8 kcal/mol
→ C=CCC(C)C.O=S(=O)(O)O: activation energy 41.4 ± 0.8 kcal/mol   ΔE 20.0 ± 0.8 kcal/mol
→ C/C=C/C(C)C.O=S(=O)(O)O: activation energy 47.3 ± 0.8 kcal/mol   ΔE 18.1 ± 0.8 kcal/mol
→ CC1CC(C)(C)S(=O)(O)(O)O1: activation energy 85.4 ± 0.8 kcal/mol   ΔE 38.3 ± 0.8 kcal/mol
→ CC(C)C1C(C)OS1(=O)(O)O: activation energy 86.1 ± 0.8 kcal/mol   ΔE 46.0 ± 0.8 kcal/mol

Reactions of CC(=O)NCC(C)OO
→ C/C(O)=N\CC(C)OO: activation energy 49.4 ± 0.7 kcal/mol   ΔE 13.8 ± 0.6 kcal/mol
→ C=C(O)NCC(C)OO: activation energy 70.2 ± 0.6 kcal/mol   ΔE 26.2 ± 0.6 kcal/mol
→ C.CC(CN=C=O)OO: activation energy 87.6 ± 0.6 kcal/mol   ΔE 16.6 ± 0.6 kcal/mol

Reactions of CC(=O)OCC(C)P(C)(C)=O
→ C=C(C)P(C)(C)=O.CC(=O)O: activation energy 48.7 ± 0.8 kcal/mol   ΔE 14.3 ± 0.8 kcal/mol
→ CC1=P(C)(C)OC(C)(O)OC1: activation energy 57.4 ± 0.8 kcal/mol   ΔE 51.2 ± 0.8 kcal/mol
→ CC(=O)OCC(C)=P(C)(C)O: activation energy 57.4 ± 0.8 kcal/mol   ΔE 30.4 ± 0.8 kcal/mol
→ C=P(C)(O)C(C)COC(C)=O: activation energy 58.3 ± 0.8 kcal/mol   ΔE 37.6 ± 0.8 kcal/mol
→ CC(=O)OC1C(C)P1(C)(C)O: activation energy 68.0 ± 0.8 kcal/mol   ΔE 58.1 ± 0.8 kcal/mol
→ CC(=O)OCC1CP1(C)(C)O: activation energy 68.1 ± 0.8 kcal/mol   ΔE 56.9 ± 0.8 kcal/mol
→ C=C(O)OCC(C)P(C)(C)=O: activation energy 75.3 ± 0.8 kcal/mol   ΔE 27.0 ± 0.8 kcal/mol
→ C=C=O.CC(CO)P(C)(C)=O: activation energy 77.6 ± 0.8 kcal/mol   ΔE 39.0 ± 0.8 kcal/mol

Reactions of C=CCC(C)ON=O
→ C=CCC(C)=O.N=O: activation energy 42.6 ± 0.6 kcal/mol   ΔE 9.4 ± 2.1 kcal/mol
→ C=CCN=O.CC=O: activation energy 50.1 ± 0.6 kcal/mol   ΔE 12.0 ± 0.6 kcal/mol
→ C=C/C=C/C.O=NO: activation energy 53.3 ± 0.6 kcal/mol   ΔE 13.8 ± 0.6 kcal/mol
→ C=CCC=C.O=NO: activation energy 55.8 ± 0.6 kcal/mol   ΔE 20.4 ± 0.6 kcal/mol
→ C=CC.C=CON=O: activation energy 62.4 ± 0.6 kcal/mol   ΔE 26.1 ± 0.6 kcal/mol

Reactions of COP(=O)(OC)OC(C)C[N+](=O)[O-]
→ C=C(C)OP(=O)(OC)OC.O=NO: activation energy 58.5 ± 0.9 kcal/mol   ΔE 18.6 ± 0.9 kcal/mol
→ CO[P+]1(OC)OCC(C)O1.O=N[O-]: activation energy 62.8 ± 0.9 kcal/mol   ΔE 48.4 ± 0.9 kcal/mol
→ C=[N+]([O-])OP(=O)(OC)OC.CC=O: activation energy 76.0 ± 0.9 kcal/mol   ΔE 39.6 ± 0.9 kcal/mol

Reactions of CCC(C)OP(=O)(OC)OC
→ C/C=C/C.COP(=O)(O)OC: activation energy 44.4 ± 0.8 kcal/mol   ΔE 15.9 ± 0.8 kcal/mol
→ C=CCC.COP(=O)(O)OC: activation energy 56.9 ± 0.8 kcal/mol   ΔE 18.4 ± 0.8 kcal/mol
→ CCC1CP(O)(OC)(OC)O1: activation energy 66.2 ± 0.8 kcal/mol   ΔE 38.4 ± 0.8 kcal/mol
→ COP1(O)(OC)CCC(C)O1: activation energy 69.5 ± 0.8 kcal/mol   ΔE 32.5 ± 0.8 kcal/mol
→ COP(=O)(O)OC(C)C(C)C: activation energy 89.7 ± 0.8 kcal/mol   ΔE -13.0 ± 0.8 kcal/mol

Reactions of C=CCC(C)C(=O)N=[N+]=[N-]
→ C=CCC(C)c1nnno1: activation energy 17.9 ± 0.7 kcal/mol   ΔE 13.1 ± 0.7 kcal/mol
→ C=CCC(C)N=C=O.N#N: activation energy 26.5 ± 0.7 kcal/mol   ΔE -54.4 ± 0.7 kcal/mol
→ C=CCC(C)=C=O.[N-]=[N+]=N: activation energy 59.2 ± 0.7 kcal/mol   ΔE 36.1 ± 0.7 kcal/mol
→ C[C@@H]1C[C@H](N=[N+]=[N-])CC1=O: activation energy 62.6 ± 0.7 kcal/mol   ΔE -7.1 ± 0.7 kcal/mol

Reactions of COCC(C)N[N+](=O)[O-]
→ COCC(C)/N=[N+](\[O-])O: activation energy 40.1 ± 0.6 kcal/mol   ΔE 9.4 ± 0.6 kcal/mol
→ COCC(C)=N.O=NO: activation energy 53.9 ± 0.7 kcal/mol   ΔE 0.3 ± 0.6 kcal/mol
→ C/C=C/OC.N=[N+]([O-])O: activation energy 63.0 ± 0.7 kcal/mol   ΔE 28.3 ± 0.6 kcal/mol
→ C=CCOC.N=[N+]([O-])O: activation energy 63.7 ± 0.7 kcal/mol   ΔE 34.4 ± 0.6 kcal/mol

Reactions of CC(CO)ON=O
→ CC(=O)CO.N=O: activation energy 38.8 ± 0.5 kcal/mol   ΔE 7.8 ± 0.5 kcal/mol
→ CC(O)CON=O: activation energy 40.3 ± 0.5 kcal/mol   ΔE 0.0 ± 0.5 kcal/mol
→ C/C=C\O.O=NO: activation energy 57.6 ± 0.5 kcal/mol   ΔE 15.6 ± 0.5 kcal/mol
→ C=CCO.O=NO: activation energy 59.5 ± 0.5 kcal/mol   ΔE 21.3 ± 0.5 kcal/mol

Reactions of CC(CO)P(C)(C)=O
→ CC1COP1(C)(C)O: activation energy 30.8 ± 0.6 kcal/mol   ΔE 20.2 ± 0.6 kcal/mol
→ CC(CO)=P(C)(C)O: activation energy 60.0 ± 0.6 kcal/mol   ΔE 39.9 ± 0.6 kcal/mol
→ C=P(C)(O)C(C)CO: activation energy 60.8 ± 0.6 kcal/mol   ΔE 37.7 ± 0.6 kcal/mol
→ CP1(C)(O)CC1CO: activation energy 67.0 ± 0.6 kcal/mol   ΔE 58.7 ± 0.6 kcal/mol
→ CC1C(O)P1(C)(C)O: activation energy 69.5 ± 0.6 kcal/mol   ΔE 62.2 ± 0.6 kcal/mol
→ C=C(C)P(C)(C)=O.O: activation energy 70.9 ± 0.6 kcal/mol   ΔE 12.7 ± 0.6 kcal/mol
→ C=O.CCP(C)(C)=O: activation energy 93.9 ± 0.6 kcal/mol   ΔE 20.8 ± 0.6 kcal/mol
→ COP(C)(C)=CCO: activation energy 98.9 ± 0.6 kcal/mol   ΔE 48.9 ± 0.6 kcal/mol

Reactions of COC(=O)CC(C)O[N+](=O)[O-]
→ COC(=O)CC(C)=O.O=NO: activation energy 44.6 ± 0.8 kcal/mol   ΔE -20.4 ± 0.8 kcal/mol
→ C/C=C\C(=O)OC.O=[N+]([O-])O: activation energy 45.7 ± 0.8 kcal/mol   ΔE 18.0 ± 0.8 kcal/mol
→ C=CCC(=O)OC.O=[N+]([O-])O: activation energy 48.4 ± 0.8 kcal/mol   ΔE 20.8 ± 0.8 kcal/mol